[1,3] shift of a group, calculated (electronic energies, gas phase; closed-shell steps only; from a machine-learned potential)

(barrier, reaction energy; kcal/mol)
- CC1=C=CONCP1 → CC1=C(C=O)NCP1: 21.1 ± 2.1, -82.7 ± 0.6
- N#CO[SiH]1CN1 → O=C=N[SiH]1CN1: 33.5 ± 0.5, -23.8 ± 0.4
- CC(=O)O/C=C/CBr → C=CC(Br)OC(C)=O: 40.4 ± 0.6, 1.5 ± 0.6
- Cl/C=C\CBr → C=CC(Cl)Br: 49.1 ± 2.0, 3.5 ± 0.3
- CC#CC(O)C(=N)Br → CC(O)=C=CC(=N)Br: 70.4 ± 0.6, -5.9 ± 0.6
- CN1C(=S)COC1O → CSC1=NC(O)OC1: 70.9 ± 0.6, 6.4 ± 0.6